Computed reactions, easiest found (gas phase, electronic energies; products apart)

reactant: C[C@]12SCC[C@H]1NCS2
product: C=N[C@@H]1CCS[C@]1(C)S
barrier: 2.00 ± 0.03 eV
reaction energy: 0.66 ± 0.03 eV

reactant: C[C@]12SCC[C@H]1NCS2
product: C=C1SCNC1CCS
barrier: 2.61 ± 0.09 eV
reaction energy: 0.82 ± 0.03 eV

reactant: C[C@]12SCC[C@H]1NCS2
product: CC(=S)C1CCSCN1
barrier: 3.09 ± 0.03 eV
reaction energy: 0.60 ± 0.03 eV

reactant: C[C@]12SCC[C@H]1NCS2
product: CC1(SCN)C=CCS1
barrier: 3.10 ± 0.03 eV
reaction energy: 0.65 ± 0.03 eV

reactant: C[C@]12SCC[C@H]1NCS2
product: C1N[C@@H]2CCS[C@@H]2CS1
barrier: 3.96 ± 0.03 eV
reaction energy: 0.18 ± 0.03 eV

reactant: C[C@]12SCC[C@H]1NCS2
product: CC1SCC/C=N\CS1
barrier: 4.07 ± 0.03 eV
reaction energy: 0.96 ± 0.03 eV

reactant: C[C@]12SCC[C@H]1NCS2
product: C1C[C@H]2NCS[C@H]2CS1
barrier: 4.25 ± 0.03 eV
reaction energy: 0.07 ± 0.03 eV

reactant: C[C@]12SCC[C@H]1NCS2
product: CCSC1(C)C=NCS1
barrier: 4.41 ± 0.03 eV
reaction energy: 0.45 ± 0.03 eV

reactant: CCC1(Cl)OC1(O)O
product: CCC(=O)C(=O)O.Cl
barrier: 0.48 ± 0.02 eV
reaction energy: -0.90 ± 0.02 eV

reactant: CCC1(Cl)OC1(O)O
product: CCC(O)(Cl)C(=O)O
barrier: 2.08 ± 0.03 eV
reaction energy: -1.33 ± 0.02 eV

reactant: CCC1(Cl)OC1(O)O
product: CCC1(Cl)OC1=O.O
barrier: 2.12 ± 0.03 eV
reaction energy: 0.54 ± 0.02 eV

reactant: CCC1(Cl)OC1(O)O
product: C/C=C(/Cl)C(O)(O)O
barrier: 2.51 ± 0.02 eV
reaction energy: -0.32 ± 0.02 eV